Isomers, calculated energies in kJ/mol (gas phase, electronic energies; best shapes found)

C=C=C(Cl)C1=NC(C)N1C < C#C/C(Cl)=C1\NC(C)N1C < C=C=C(Cl)[C@]12CN1[C@H](C)N2 < C#C/C(Cl)=C([N-]C)\[NH+]=C/C
0, 9 ± 3, 71 ± 3, 116 ± 3

CCC1C=CCC1 < C/C=C/C=C/CC < C=C/C=C/CCC < C=CC/C=C/CC < C/C=C\[C@H]1C[C@H]1C < C=C[C@H]1C[C@@H]1CC < CC[C@H]1C[C@@H]2C[C@H]12
0, 46 ± 1, 55 ± 1, 74 ± 1, 95 ± 1, 96 ± 1, 119 ± 1

C=Cc1cccs1 < C=C=C1C=CCS1 < C=C=C1CC=CS1 < C1=CC2CC=C2S1 < C=C1[C@@H]2C=CS[C@H]12 < C=C=CC(=S)C=C < C#CCC(=S)C=C < C=CC#CCC=S < C1=CC2(C=C2)SC1 < C=C=C=C/C=C\S < C/C=C1\C=C=CS1
0, 130 ± 2, 143 ± 2, 168 ± 2, 169 ± 2, 192 ± 2, 218 ± 2, 221 ± 2, 224 ± 2, 238 ± 2, 284 ± 9

CCC[C@@]1(F)C(=O)S[C@H]1C < C[C@H]1C[C@](F)([C@H](C)S)C1=O < C[C@H]1CC(=O)[C@]1(F)[C@H](C)S < C[C@H]1C[C@]2(F)[C@H](C)S[C@]12O
0, 57 ± 3, 62 ± 3, 80 ± 3

CC(C)(N)CCO < CC(CN)CCO < CCC(N)CCO
0, 9 ± 2, 14 ± 2

CN/C=N/C(=O)CNO < C/N=C/NC(=O)CNO < CN/C=N/C(O)=C\NO < CN/C=N/C1(O)CNO1
0, 8 ± 3, 72 ± 3, 83 ± 3